Loss of ethylene, calculated (gas phase, electronic energies; closed-shell steps only; from a machine-learned potential)

(barrier; kcal/mol)
C=CC(N)OCl>>C=C.N=COCl  82.0 ± 2.0
CCN(C)/C(C(=O)F)=C(/C)F>>C/N=C(\C(=O)F)C(C)F.C=C  59.5 ± 0.8
C=C(F)C(Br)(CC)OC>>C=C.CO/C(Br)=C(/C)F  63.6 ± 0.6
OCCPS>>C=C.OPS  70.0 ± 0.4
CCN(C)C(C)C(=O)CF>>C=C.CNC(C)C(=O)CF  68.8 ± 0.7
CCS/C(=C/C(C)O)N=N>>C=C.CC(O)CC(=S)N=N  47.8 ± 0.7